Computed activation energies (electronic energies, gas phase; closed-shell steps only; from a machine-learned potential)

reaction, barrier (kcal/mol)
CC(=O)CSSCc1ccco1 -> CC(=O)C=S.SCc1ccco1 | 63.3 ± 0.8
CC(=O)CSSCc1ccco1 -> CC(=O)CS.S=Cc1ccco1 | 68.1 ± 0.8
CC(=O)CSSCc1ccco1 -> C=C(O)CSSCc1ccco1 | 70.7 ± 0.8
CC(=O)CSSCc1ccco1 -> CCC(=O)SSCc1ccco1 | 88.4 ± 0.9
CC(=O)CSSCc1ccco1 -> CC(=O)CSSCC=C=CC=O | 95.6 ± 0.9
CSSCN -> C=N.CSS | 46.6 ± 0.4
CSSCN -> CS[NH2+]C[S-] | 58.7 ± 0.4
CSSCN -> CS.N=CS | 65.0 ± 0.4
CSSCN -> C=S.NCS | 72.0 ± 0.4
CSSCN -> CS.NC=S | 73.6 ± 2.0
CSSCN -> CSCSN | 75.2 ± 0.5
CSSCN -> C1NS1.CS | 80.9 ± 0.4
CSSCN -> NCSCS | 90.8 ± 2.0
CSSCOC(F)(F)F -> CSCSOC(F)(F)F | 53.3 ± 0.6
CSSCOC(F)(F)F -> CS.FC(F)(F)OC=S | 66.5 ± 2.1
CSSCOC(F)(F)F -> C=S.FC(F)(F)OCS | 74.0 ± 0.7
CSSCOC(F)(F)F -> C=S.CSOC(F)(F)F | 84.6 ± 2.1
CSSCOC(F)(F)F -> FC(F)(F)OCSCS | 94.1 ± 0.6
CN(C)CSSCc1ccccc1 -> CN(C)CS.S=Cc1ccccc1 | 67.4 ± 0.9
CN(C)CSSCc1ccccc1 -> C.C=NCSSCc1ccccc1 | 87.6 ± 2.2
CN(C)CSSCc1ccccc1 -> CN(C)CSSCC1=C=CC=CC1 | 109.2 ± 0.9